Calculated reaction energies (electronic energies, gas phase; products apart; ±0.6 kcal/mol)

C/C=C1\C[S:1][C:2]1(OC)[NH2:3] → C/C=C(\C[SH:1])[C:2](OC)=[NH:3] (rearrangement): broken S1-C2, N3-H4; formed S1-H4; ΔE = -10.1 kcal/mol

C/C=[C:1]1\[CH2:2][S:3][C:4]1(N)OC → CC=[C:1]=[C:4](N)OC.[CH2:2]=[S:3] (retro-[2+2] cycloaddition): broken C1-C2, S3-C4; ΔE = 45.9 kcal/mol

C/C=C1\CS[C:1]1([NH2:2])[O:3]C → C/C=C1\CS[C:1]1=[NH:2].C[OH:3] (loss of methanol): broken C1-O3, N2-H4; formed O3-H4; ΔE = 11.8 kcal/mol

C/C=C1\C[S:1][C:2]1(N)[O:3][CH3:4] → C/C=C(\C[S:1][CH3:4])[C:2](N)=[O:3] (rearrangement): broken S1-C2, O3-C4; formed S1-C4; ΔE = -33.5 kcal/mol

C/C=[C:1]1\[CH2:2][S:3][C:4]1(N)OC → CC=[C:1]=[CH2:2].CO[C:4](N)=[S:3] (retro-[2+2] cycloaddition): broken C1-C4, C2-S3; ΔE = 14.9 kcal/mol